Calculated reaction energies (gas phase, no zero-point energy; relative to the pair in contact; products in contact)

**C=[N+]([O-])[O-].CS(=O)(=O)CN=C=N**
  C=[N+]([O-])OCS(C)(=O)=O.N#C[NH-]   energy change 42 ± 4 kJ/mol  (substitution at carbon)
  C=[N+]=O.N=C=NCS(=O)(=O)[O-].[CH3-]   energy change 56 ± 9 kJ/mol